Easiest reactions found, calculated (electronic energies, gas phase; products apart; machine-learned potential)

**C=CCOC/C=C/C1CCC1**

| product | barrier (eV) | reaction energy (eV) | kind |
|---|---|---|---|
| C=CC=O.C=CCC1CCC1 | 1.96 ± 0.02 | 0.07 ± 0.02 |  |
| C=CC.O=C/C=C/C1CCC1 | 1.97 ± 0.02 | -0.11 ± 0.02 | loss of propene |
| C=CCOC[C@H]1[C@@H]2CCC[C@@H]21 | 3.37 ± 0.09 | -0.70 ± 0.02 |  |


**C=CCOC(C=C)[Si](C)(C)C**

| product | barrier (eV) | reaction energy (eV) | kind |
|---|---|---|---|
| C/C=C/[Si](C)(C)C.C=CC=O | 2.06 ± 0.03 | -0.12 ± 0.03 |  |
| C[Si](C)(C)C1CCCC=CO1 | 2.10 ± 0.03 | -0.91 ± 0.03 |  |